Computed reactions, easiest found (gas phase, no zero-point energy; reactants and products apart; closed-shell steps only)

# CC(O)(N=O)/N=C/F
  C/C(O)=N\C(F)N=O   reaction energy -0.12 ± 0.02 eV   activation energy 1.09 ± 0.09 eV  ([1,3] shift of a group)
  C/C(O)=N/O.N#CF   reaction energy +0.25 ± 0.02 eV   activation energy 2.25 ± 0.02 eV
  CC(=O)N=O.N=CF   reaction energy +0.66 ± 0.09 eV   activation energy 2.28 ± 0.02 eV
  C=C(O)/N=C/F.N=O   reaction energy +1.28 ± 0.03 eV   activation energy 2.29 ± 0.02 eV
  CN([O-])C(O)=[N+]=CF   reaction energy -0.14 ± 0.03 eV   activation energy 2.29 ± 0.03 eV  ([1,2] shift of a group)

---

# C/N=C(/C)C(O)(O)CN
  C/N=C(/C)C(=O)CN.O   reaction energy +0.45 ± 0.03 eV   activation energy 2.16 ± 0.03 eV  (loss of water)
  C/C=N/C.NCC(=O)O   reaction energy -0.08 ± 0.03 eV   activation energy 3.72 ± 0.03 eV

---

# CC(=O)NCC=C=O.CS
  CSC(=O)CCNC(C)=O   reaction energy -1.67 ± 0.03 eV   activation energy 1.51 ± 0.03 eV  (addition)

---

# O=C1C=CCOO1
  O=C1OC1/C=C\O   reaction energy -1.27 ± 0.01 eV   activation energy 2.33 ± 0.01 eV
  O=C/C=C\C(=O)O   reaction energy -2.70 ± 0.01 eV   activation energy 2.61 ± 0.09 eV
  O=C=C/C=C\OO   reaction energy +1.16 ± 0.01 eV   activation energy 2.98 ± 0.01 eV